Lowest calculated barriers found (gas phase, electronic energies; reactants and products apart; ±0.8 kcal/mol)

{
  "reactant": "CCO.C[Si](C)(Cl)CC(N)=O",
  "reactions_kcal_mol": [
    {
      "product": "CCOC(=O)C[Si](C)(C)Cl.N",
      "reaction_energy": -3.1,
      "barrier": 39.0
    },
    {
      "product": "C.CCO[Si](C)(Cl)CC(N)=O",
      "reaction_energy": -27.6,
      "barrier": 46.0
    },
    {
      "product": "CCOC(N)=O.C[Si](C)(C)Cl",
      "reaction_energy": -8.0,
      "barrier": 77.0
    },
    {
      "product": "CC(N)=O.[CH2-][Si](C)(Cl)[OH+]CC",
      "reaction_energy": 49.5,
      "barrier": 94.6
    }
  ]
}

* * *

{
  "reactant": "C=CC[Si](C)(C)Cl.CCO",
  "reactions_kcal_mol": [
    {
      "product": "CCOC(C)C[Si](C)(C)Cl",
      "reaction_energy": -17.4,
      "barrier": 50.5,
      "type": "addition"
    },
    {
      "product": "CCOCCC[Si](C)(C)Cl",
      "reaction_energy": -16.0,
      "barrier": 57.5,
      "type": "addition"
    },
    {
      "product": "C[Si](C)(Cl)CCCCCO",
      "reaction_energy": -21.3,
      "barrier": 96.4,
      "type": "addition"
    }
  ]
}

* * *

{
  "reactant": "C=[O+][O-].C[Si](C)(Cl)Cc1ccc(N)cc1",
  "reactions_kcal_mol": [
    {
      "product": "C[Si](C)(Cl)CC1=CC=C(N)[C@@H]2OOC[C@H]12",
      "reaction_energy": -35.9,
      "barrier": 5.0,
      "type": "[3+2] cycloaddition"
    },
    {
      "product": "C[Si](C)(Cl)CC1=C[C@@H]2OOC[C@]2(N)C=C1",
      "reaction_energy": -30.5,
      "barrier": 8.9,
      "type": "[3+2] cycloaddition"
    }
  ]
}

* * *

{
  "reactant": "C=[O+][O-].COCC[Si](C)(C)Cl",
  "reactions_kcal_mol": [
    {
      "product": "COCC[Si](C)(C)OOCCl",
      "reaction_energy": -42.9,
      "barrier": 6.2
    },
    {
      "product": "C=C[Si](C)(C)Cl.COCOO",
      "reaction_energy": -32.2,
      "barrier": 16.5
    },
    {
      "product": "C=O.C[Si](C)(Cl)CCOCO",
      "reaction_energy": -93.0,
      "barrier": 20.2
    }
  ]
}